[1,2] hydrogen shift, calculated barrier and reaction energy (electronic energies, gas phase; closed-shell steps only; from a machine-learned potential)

barrier, reaction energy in eV
- CP(C)N1C=CNC=C1 → CP(C)N1C=CN[C]C1: 2.51 ± 0.04, 1.29 ± 0.03
- C=N[SiH](N)C1=CCO1 → C=N[SiH](N)C1=[O+][CH-]C1: 2.58 ± 0.02, 1.81 ± 0.02
- CC(C)N1C=CNC=C1 → CC(C)N1[C]CNC=C1: 2.59 ± 0.03, 1.24 ± 0.03
- CCN1C=CNC=C1 → CCN1[C]CNC=C1: 2.60 ± 0.03, 1.24 ± 0.02
- C/C(CO)=[O+]\c1ccccc1 → C/C(=C\[OH2+])Oc1ccccc1: 2.66 ± 0.02, 1.22 ± 0.02
- FC(F)(F)N1C=CNC=C1 → FC(F)(F)N1[C]CNC=C1: 2.69 ± 0.03, 1.65 ± 0.04
- C1=CN(C2CC2)C=CN1 → C1=NCC=[N+](C2CC2)[CH-]1: 3.26 ± 0.09, 0.57 ± 0.03
- O=C(O)CN1C=CNC=C1 → O=C(O)C[N+]1=CCN=C[CH-]1: 3.29 ± 0.09, 0.58 ± 0.03
- CC(=O)CN1C=CNC=C1 → CC(=O)C[N+]1=CCN=C[CH-]1: 3.29 ± 0.09, 0.49 ± 0.03
- [SiH3]N1C=CNC=C1 → [SiH3][N+]1=CCN=C[CH-]1: 3.30 ± 0.09, 0.70 ± 0.02